Loss of hydrogen: 6 computed examples (electronic energies, gas phase; reactants and products apart; closed-shell steps only; from a machine-learned potential)

(barrier, reaction energy; kcal/mol)
CO.N=CC[SiH3]>>C=O.N=CC[SiH3].[H][H]  61 ± 1  29 ± 1
CO.N=CCBr>>C=O.N=CCBr.[H][H]  63 ± 1  29 ± 1
[NH+]#CN(CO)[B-](F)(F)F>>N#C/[N+](=C/O)[B-](F)(F)F.[H][H]  68 ± 1  20 ± 1
N[SiH](O)CCP>>O[SiH]1CCPN1.[H][H]  83 ± 1  10 ± 1
N=CCCl>>N#CCCl.[H][H]  102 ± 1  20 ± 1
N=CCC(F)F>>N#CCC(F)F.[H][H]  104 ± 2  18 ± 1